Easiest calculated reactions found for C#CCc1ccccc1, by partner (gas phase, no zero-point energy; relative to separate molecules; machine-learned potential)

| partner | products | barrier (eV) | reaction energy (eV) |
|---|---|---|---|
| ozone | C1=C(Cc2ccccc2)OOO1 | 0.33 ± 0.03 | -2.75 ± 0.02 |
| borane | B[C@@H]1C=CC=C[C@H]1CC#C | 0.47 ± 0.03 | -0.06 ± 0.03 |
| nitrone | C#CCC1=C[C@@H]2CN(C)O[C@@H]2C=C1 | 1.17 ± 0.04 | 0.07 ± 0.04 |
| furan | C#CC[C@]12C=C[C@H](C=C1)[C@@H]1C=CO[C@@H]12 | 1.80 ± 0.03 | 0.60 ± 0.02 |
| methanol | CO/C=C/Cc1ccccc1 | 2.16 ± 0.02 | -1.39 ± 0.02 |